Easiest reactions found, calculated (gas phase, electronic energies; products apart; ±3 kJ/mol)

{"reactant": "COCC1=C(C(S)Cl)C1", "reactions_kj_mol": [{"product": "COCC1=C(C=S)C1.Cl", "barrier": 139, "reaction_energy": 48, "type": "loss of hydrogen chloride"}, {"product": "COCC1=CC/1=C/S.Cl", "barrier": 194, "reaction_energy": 74, "type": "loss of hydrogen chloride"}, {"product": "CO/C=C1\\C\\C1=C/Cl.S", "barrier": 218, "reaction_energy": 42, "type": "loss of hydrogen sulfide"}, {"product": "COC[C@@H]1C[C@@]12S[C@H]2Cl", "barrier": 225, "reaction_energy": -82}, {"product": "COCC1=C(Cl)C(S)C1", "barrier": 226, "reaction_energy": -115}, {"product": "COC[C@@H]1C[C@@]12S[C@@H]2Cl", "barrier": 244, "reaction_energy": -83}]}